Calculated relative energies of isomers, kcal/mol (gas phase, electronic energies; best shapes found; from a machine-learned potential, ±0.6 kcal/mol)

NC(N)C(=O)S < NC(N)C(O)=S < NC(N)=C(O)S < N[C@@H]1N[C@@]1(O)S < N[C@@H]1N[C@]1(O)S
0.0, 1.7, 9.6, 28.2, 29.1

C=c1[nH]c(=O)sc1=C < O=C1NC2=C(CC2)S1 < O=C=NC1CCC1=S < OC1=NC2=C(CC2)S1 < O=C/N=C1/CCC1=S < C=CC1[C]NC(=O)S1
0.0, 18.9, 21.2, 27.1, 37.6, 40.9

NC(=S)C1=C(N)OCNC1 < N=C1OCNC/C1=C(\N)S < N=C=C(CNCO)C(N)=S < N=C1OCNC/C1=C(\[NH3+])[S-]
0.0, 18.9, 30.6, 43.6

CNC1NCC[Si]1(Cl)Cl < C/N=C/[Si](Cl)(Cl)CCN < CNC1[NH2+]C[CH-][Si]1(Cl)Cl
0.0, 3.9, 44.2

C/C(F)=C/COC(=O)C=O < CC1=CCOC(F)(C=O)O1 < C=C1O[C@@]2(F)CO[C@@H]1CO2 < C[C@@]12C=CO[C@@](F)(O1)[C@@H]2O
0.0, 1.2, 6.7, 8.6

CO[C@@H]1O[C@@H](N)O[Si@H]1C < COC(OC(N)=O)[SiH2]C < COC(OC(=N)O)[SiH2]C
0.0, 12.9, 33.8